Retro-[4+2] cycloaddition: 12 computed examples (gas phase, electronic energies; products apart; closed-shell steps only)

reaction energy, barrier in kcal/mol
O=C(F)SCC1=C=CCCC1>>C=C.C=CC#CCSC(=O)F  +21 ± 1  51 ± 1
C[C@H]1C=C[C@H](C)CC1>>C/C=C\C=C\C.C=C  +43 ± 1  72 ± 1
S[C@H]1CC=C=N[C@@H]1Cl>>C#C/N=C/Cl.C=CS  +25 ± 1  47 ± 1
CC1=COCPO1>>C=P.CC(=O)C=O  +27 ± 1  51 ± 1
NC1=C=NNCC1>>C=C(N)C#N.C=N  -34 ± 1  12 ± 1
OC1C=CON=C1F>>N#CF.O=C/C=C\O  0 ± 1  34 ± 2
NC1=C=NNCC1>>C=C.N=NC#CN  +35 ± 1  55 ± 1
CC1=CNSC(C)O1>>CC(=O)C=N.CC=S  +13 ± 1  37 ± 1
CC1=C(Cl)C(C#N)NCO1>>C=N.CC(=O)/C(Cl)=C\C#N  +24 ± 1  39 ± 1
CCCC1=CN=C=NC1>>C#CCCC.C=NC#N  +13 ± 1  42 ± 1
C=CC1=C(OC)COC(=S)S1>>C=CC(=S)C(=C)OC.O=C=S  -8 ± 1  25 ± 1
CC1=C(C(=O)O)NCCO1>>C=C.CC(=O)C(=N)C(=O)O  +27 ± 1  56 ± 1